Loss of nitrogen, calculated barrier and reaction energy (gas phase, electronic energies; products apart; closed-shell steps only; machine-learned potential)

barrier, reaction energy in kcal/mol
CC[C@H]1NOC=C[C@@]1(C)N=N → CCC1NOCC=C1C.N#N: 17.1 ± 0.8, -51.4 ± 0.8
C=C=C=CN(CC)N=N → C=C=C/C=N\CC.N#N: 26.4 ± 0.7, -66.1 ± 0.6
P[C@H]1N=N[C@]2(Br)OC[C@H]1O2 → N#N.O=C(Br)OC/C=C/P: 29.9 ± 0.8, -59.9 ± 0.7
C=NC(=O)/N=N\CC(=C)C → C=C(C)CCN=C=O.N#N: 37.5 ± 0.7, -78.2 ± 0.7
CCC(O)(N=N)C(C)C → CCC(O)C(C)C.N#N: 57.5 ± 2.1, -45.2 ± 0.6